Ring opening, calculated (gas phase, no zero-point energy; closed-shell steps only)

reaction energy, barrier in kcal/mol
CC1C(C)C(Br)(N=O)S1=O>>C[C@@H](/C(Br)=N\[O-])[C@H](C)[S+]=O  6.0 ± 2.1  18.1 ± 2.1
CCC1=C(O)[C@H]2N[C@@H]1S2>>CCC1=C(O)C=[NH+]C1[S-]  -20.9 ± 0.7  9.7 ± 0.6
C=C1SSC2OC2=C1C>>C=C1S[S+]=CC([O-])=C1C  -11.1 ± 2.1  10.6 ± 0.6
CC1=NC#S#C1>>[C-]#[N+]C(C)=C=S  -46.3 ± 2.0  5.2 ± 2.1
CCC[C@]1(C)N=C[C@H]1SC>>CCC/C(C)=N/C=C/SC  -7.8 ± 0.7  30.2 ± 0.7
CC1S/C1=C1\COC=N1>>C/C=C(/[S-])C1=[N+]=COC1  22.3 ± 2.1  23.7 ± 2.1
CC1CN2OC2=C1N=O>>CC1CN=C([O-])C1=[N+]=O  -64.0 ± 2.1  6.8 ± 2.1
BrC1C=C2SCN=C21>>Br/C=C/C1=C=NCS1  36.8 ± 2.1  42.7 ± 0.6
C#CC1=NNC(C)C1>>C#CC(=C)[N-]/[NH+]=C/C  35.9 ± 0.6  63.8 ± 0.6
CN1C2=CNC(F)CN21>>C/N=C1/C=[NH+]C(F)C[N-]1  -26.7 ± 0.6  12.9 ± 2.1
C=NC1(N)CC=N1>>C=C/N=C(/N)N=C  -15.4 ± 0.5  27.7 ± 0.5
C[C@]1(N)N[C@]2(N)O[C@@H]21>>C[C@]1(N)NC(=[NH2+])[C@@H]1[O-]  2.5 ± 0.6  8.3 ± 0.6